Easiest reactions found, calculated (gas phase, no zero-point energy; products apart; closed-shell steps only; machine-learned potential)

{"reactant": "O[C@H]1CC[C@H](OC(F)(F)F)C1", "reactions_kcal_mol": [{"product": "FC(F)(F)OC1C=CCC1.O", "reaction_energy": 12.6, "barrier": 65.7, "error": 0.8, "type": "loss of water"}, {"product": "FC(F)(F)OC1CC=CC1.O", "reaction_energy": 12.7, "barrier": 72.5, "error": 0.8, "type": "loss of water"}, {"product": "CCC(CC=O)OC(F)(F)F", "reaction_energy": 5.7, "barrier": 85.2, "error": 0.8}, {"product": "CC(CCC=O)OC(F)(F)F", "reaction_energy": 5.4, "barrier": 86.1, "error": 0.8}, {"product": "FC(F)F.O=C1CCC(O)C1", "reaction_energy": 11.6, "barrier": 110.0, "error": 2.2}]}